Loss of hydrogen chloride, calculated (gas phase, no zero-point energy; products apart; closed-shell steps only; ±2 kJ/mol)

(barrier, reaction energy; kJ/mol)
C=C(CF)C(C)(N)Cl | C=C(CF)C(C)=N.Cl | 89 | +59
CC/C(C)=C(/N)C(C)CCl | C=C(C)/C(N)=C(/C)CC.Cl | 248 | +70
CC(C)CC(C)CCl | C=C(C)CC(C)C.Cl | 244 | +70
CC(=S)[Si@]1(C)O[C@@]1(C)Cl | C=C1O[Si]1(C)C(C)=S.Cl | 169 | +96